Calculated reaction energies (gas phase, no zero-point energy; products apart; closed-shell steps only; ±0.6 kcal/mol)

C=C(OC)[CH:1]1N=CC(=[S:2])CO1>>C=C(OC)[C:1]1=NC=C([SH:2])CO1
broken C1–H3; formed S2–H3
ΔE -6.0 kcal/mol

C=C(OC)[CH:1]1N=C[C:2](=S)[CH2:3][O:4]1>>C=C(OC)/[CH:1]=N/C=[C:2]=S.[CH2:3]=[O:4]
broken C1–O4, C2–C3
ΔE 36.2 kcal/mol

C=[C:1](OC)[CH:2]1N=CC(=[S:3])CO1>>C=[C:1](OC)[S:3]C1=CN=[CH:2]OC1
broken C1–C2; formed C1–S3
ΔE -3.5 kcal/mol

CO[C:2](=[CH2:1])[CH:3]1N=[CH:4]C(=S)CO1>>CO[C:2]#[CH:1].S=C1CO[CH:3]=N[CH2:4]1
broken C1–H5, C2–C3; formed C4–H5
ΔE 45.5 kcal/mol

C[CH:1](C#[C:2]F)[SiH2:3][SH:4]>>C[CH:1]=C=[CH:2]F.[SiH2:3]=[S:4]
broken C1–Si3, S4–H5; formed C2–H5
ΔE 13.8 kcal/mol

CC([C:1]#[C:2]F)[SiH2:3]S>>C[C@@H]1/[C:1](=[CH:2]/F)[Si@H:3]1S
broken Si3–H4; formed C1–Si3, C2–H4
ΔE -12.8 kcal/mol

CC([C:1]#[C:2]F)[SiH2:3]S>>C[C@@H]1[CH:1]=[C:2](F)[Si@H:3]1S
broken Si3–H4; formed C1–H4, C2–Si3
ΔE -35.5 kcal/mol

C=CC#CC(C)(C)[O:1][CH2:2][CH3:3]>>C=CC#CC(C)(C)[OH:1].[CH2:2]=[CH2:3]
broken O1–C2, C3–H4; formed O1–H4
ΔE 17.8 kcal/mol

CCOC(C)([C:2]#CC=[CH2:1])[CH3:3]>>CCOC1(C)[C:2](=C=C[CH3:1])[CH2:3]1
broken C3–H4; formed C1–H4, C2–C3
ΔE 17.1 kcal/mol

CC([CH:2]=[CH2:1])[C:3](C)=[C:4]=S>>C[C@@H]1[C@H:2]2[CH2:1][C:4](=S)[C@@:3]12C
formed C1–C4, C2–C3
ΔE 2.0 kcal/mol

C[CH:2](C=[CH2:1])[C:3](C)=C=[S:4]>>C/[CH:2]=C/[CH2:1][S:4]C#[C:3]C
broken C2–C3; formed C1–S4
ΔE 11.2 kcal/mol

C=C[CH:1]([CH3:2])[C:3](C)=C=[S:4]>>C=C[CH:1]=[CH2:2].C[C:3]#C[SH:4]
broken C1–C3, C2–H5; formed S4–H5
ΔE 34.8 kcal/mol

CC(C([CH3:3])=[C:4]=S)[CH:2]=[CH2:1]>>C[C@H]1C(=[CH2:3])[C:4](=S)[C@@H:2]1[CH3:1]
broken C3–H5; formed C1–H5, C2–C4
ΔE -4.9 kcal/mol

CC(C([CH3:3])=[C:4]=S)[CH:2]=[CH2:1]>>C[C@H]1C(=[CH2:3])[C:4](=S)[C@H:2]1[CH3:1]
broken C3–H5; formed C1–H5, C2–C4
ΔE -3.9 kcal/mol

C=[CH:1][CH:2](C)[C:3](C)=C=[S:4]>>C=[C:1]=[CH:2]C.C[C:3]#C[SH:4]
broken C1–H5, C2–C3; formed S4–H5
ΔE 47.6 kcal/mol